Calculated reactions, lowest barriers found (electronic energies, gas phase; products apart; closed-shell steps only; from a machine-learned potential)

COC[C@H]1NC[C@@H]1S

| product | reaction energy (kJ/mol) | barrier (kJ/mol) |
|---|---|---|
| COCCNCC=S | -5 ± 2 | 280 ± 2 |
| C=CS.COCC=N | +56 ± 2 | 286 ± 9 |
| CNC(C=S)COC | -10 ± 2 | 293 ± 2 |
| COCC1C=CN1.S | +106 ± 2 | 338 ± 9 |
| CO[C@H]1CNC[C@@H]1S | -77 ± 2 | 364 ± 3 |

ClC1=NC2=CC1OCO2

| product | reaction energy (kJ/mol) | barrier (kJ/mol) |
|---|---|---|
| C=O.O=C1C=CC(Cl)=N1 | -235 ± 3 | 15 ± 3 |
| Cl[C@]12N=C3OCO[C@H]1[C@@H]32 | +3 ± 3 | 155 ± 3 |
| ClC1=N[C@]23C[C@]12OCO3 | -23 ± 3 | 226 ± 3 |

CC#CS[C@H]1CCN[C@@H]1O

| product | reaction energy (kJ/mol) | barrier (kJ/mol) |
|---|---|---|
| CC#CSC(C=O)CCN | +34 ± 3 | 153 ± 3 |
| CC=C=S.OC1C=CCN1 | +58 ± 3 | 205 ± 3 |
| CC=C=S.OC1=CCCN1 | +48 ± 3 | 206 ± 3 |
| CC#CSC1C=NCC1.O | +45 ± 3 | 224 ± 3 |
| CC#CSC1=CNCC1.O | +63 ± 3 | 228 ± 3 |
| CC#CSCCCNC=O | -31 ± 3 | 317 ± 3 |